Computed reactions and their energies (gas phase, no zero-point energy; relative to separate molecules; machine-learned potential, ±3 kJ/mol)

CCCOSO.N=CCC(N)Br

| product | reaction energy (kJ/mol) | kind |
|---|---|---|
| CCCOSO[C@@H](N)C[C@H](N)Br | -77 | addition |

C/C(O)=C1\NS1

| product | reaction energy (kJ/mol) | kind |
|---|---|---|
| CC(=O)C(=N)S | -180 |  |